Substituent effects on [R]c1ccco1 with methyl vinyl ether ([4+2] cycloaddition), calculated (gas phase, no zero-point energy; relative to separate molecules; lowest routes found)

R = methoxycarbonyl: C=COC.COC(=O)c1ccco1 → COC(=O)[C@]12C=C[C@H](C[C@@H]1OC)O2

barrier, kJ/mol
C=COC.C[Si](C)(C)c1ccco1 → CO[C@H]1C[C@H]2C=C[C@]1([Si](C)(C)C)O2: 117 ± 4
C=COC.c1ccoc1 → CO[C@H]1C[C@@H]2C=C[C@H]1O2: 128 ± 2
C=COC.N#Cc1ccco1 → CO[C@H]1C[C@H]2C=C[C@]1(C#N)O2: 102 ± 3
C=COC.COC(=O)c1ccco1 → COC(=O)[C@]12C=C[C@H](C[C@@H]1OC)O2: 119 ± 2
C=COC.FC(F)c1ccco1 → CO[C@H]1C[C@H]2C=C[C@]1(C(F)F)O2: 119 ± 4